Calculated relative energies of isomers, kcal/mol (gas phase, no zero-point energy; best shapes found)

C=N[C-]1CCC(C)=[NH+]1 < CC12CCC(=NC1)N2 < CC12CCC(=N1)NC2
0.0, 14.1 ± 2.1, 36.7 ± 2.1

C[C@@H]1C=C[C@@H](C)C1C=O < C[C@@H]1C=C[C@@H](C)C1=CO < C[C@H]1[C@H]2C(=O)[C@@H]1C[C@H]2C < C/C=C/[C@@H]1OC=C[C@@H]1C < C=C/C=C\C(C)/C=C/O
0.0, 6.9 ± 0.4, 7.0 ± 0.4, 14.6 ± 0.4, 24.3 ± 0.4

CO[C@]1(F)C=C(C)C[C@]1(N)F < C/C=C1/N[C@@](C)(F)[C@]1(F)OC < CC#C[C@@](F)(OC)[C@@](C)(N)F < COC(=C=C(C)F)C(C)(N)F
0.0, 23.1 ± 0.8, 28.1 ± 0.8, 31.4 ± 0.8

CS[Si@]1(O)NCOC[C@H]1Cl < CS[Si@@H](O)N1COC[C@H]1Cl < CS[Si@@H]1[C@H](Cl)COCN1O < CS[Si-]1C(Cl)COCN1[OH2+]
0.0, 12.4 ± 0.7, 86.4 ± 0.7, 148.7 ± 0.7

C/C=C/C=C/CS < C/C=C/C=C/SC < CC/C=C\C=C\S < CC/C=C\C1CS1 < CC/C=C\CC=S < CCC=C=CCS
0.0, 1.1 ± 0.5, 1.4 ± 0.5, 1.9 ± 0.5, 5.5 ± 0.5, 16.5 ± 0.5

COCSNC=O < NSC1COCO1 < NSCOCC=O < NSCO/C=C/O < COC/S(#[NH+])=C\[O-]
0.0, 7.4 ± 0.5, 12.6 ± 0.5, 23.3 ± 0.5, 48.8 ± 0.5

CC([O-])(O)Cc1ccc(Cl)cc1 < CC(O)(O)[CH-]c1ccc(Cl)cc1 < CC(O)(O)Cc1[c-]cc(Cl)cc1 < [CH2-]C(O)(O)Cc1ccc(Cl)cc1
0.0, 13.2 ± 0.8, 16.4 ± 0.8, 33.0 ± 0.8

C#C[C@](Cl)(C(C)=O)[C@@H](C)N < C=C=C(Cl)C(N)CC(=C)O < C#C[C@H](Cl)[C@@](C)(O)CC=N < C#C[C@@]1(Cl)[C@H](N)C[C@]1(C)O
0.0, 5.0 ± 0.7, 6.2 ± 0.7, 10.4 ± 0.7

Cl/C=C1/CCCS1 < ClC1=CCCCS1 < ClSC1=CCCC1 < C=CCCC(=S)Cl < S=C(Cl)C1CCC1
0.0, 1.2 ± 0.5, 5.9 ± 0.5, 17.3 ± 0.5, 19.4 ± 0.5